Computed reactions and their energies (gas phase, no zero-point energy; products apart; ±0.7 kcal/mol)

From NC(O)(CCCO)B(O)O
* N.O=C(CCCO)B(O)O, ΔE = +7.6 kcal/mol
* C=O.CCC(N)(O)B(O)O, ΔE = +19.0 kcal/mol